Calculated reactions and barriers (electronic energies, gas phase; products apart)

reactant: C[C@]1(S)OCS[C@@:1]12C=C[O:2]2
product: CC1(S)OCS/[C:1]1=C/C=[O:2]
bonds: broken C1–O2
barrier: 73 ± 3 kJ/mol
reaction energy: -105 ± 3 kJ/mol

reactant: C[C@@:1]1([SH:2])[C@]2(C=CO2)SC[O:3]1
product: C[C:1](C1(SC[OH:3])C=CO1)=[S:2]
bonds: broken C1–O3, S2–H4; formed O3–H4
barrier: 169 ± 3 kJ/mol
reaction energy: 45 ± 3 kJ/mol

reactant: C1=C[C@]2(O1)SCO[C@:2]2([CH3:1])[SH:3]
product: C1=CC2(O1)SCO[C:2]2=[CH2:1].[SH2:3]
bonds: broken C1–H4, C2–S3; formed S3–H4
barrier: 241 ± 3 kJ/mol
reaction energy: 98 ± 3 kJ/mol

reactant: C[C@]1([SH:1])OCS[C@]12O[CH:3]=[CH:2]2
product: C[C@]12OCS[C@]13O[CH2:3][C@@H:2]3[S:1]2
bonds: broken S1–H4; formed S1–C2, C3–H4
barrier: 269 ± 9 kJ/mol
reaction energy: -41 ± 3 kJ/mol